Substituent effects on [R]CC(=O)C=C with phosphaethene ([4+2] cycloaddition), calculated (gas phase, no zero-point energy; relative to separate molecules; lowest routes found; ±0.7 kcal/mol)

R = bromo: C=CC(=O)CBr.C=P → BrCC1=CCPCO1

| R | barrier (kcal/mol) | reaction energy (kcal/mol) |
|---|---|---|
| chloro | 8.0 | -30.4 |
| trifluoromethyl | 8.2 | -30.8 |
| dimethylamino | 9.1 | -28.4 |
| fluoro | 10.8 | -29.7 |
| chloromethyl | 12.7 | -29.6 |
| bromo | 14.0 | -30.5 |
| propargyl | 15.6 | -28.0 |
| cyclopropyl | 15.8 | -28.4 |